Lowest calculated barriers found (gas phase, no zero-point energy; products apart; closed-shell steps only)

**C[C@H]1CC[C@@H](CF)O1**
* C[C@H]1CC[C@@H](F)CO1, barrier 70.6 ± 0.6 kcal/mol; reaction energy -3.8 ± 0.6 kcal/mol
* CC(O)CC/C=C/F, barrier 73.3 ± 0.6 kcal/mol; reaction energy +12.2 ± 0.6 kcal/mol
* CC(O)CC/C=C\F, barrier 73.7 ± 0.6 kcal/mol; reaction energy +11.3 ± 0.6 kcal/mol
* CC(O)C/C=C/CF, barrier 86.6 ± 0.6 kcal/mol; reaction energy +12.0 ± 0.6 kcal/mol
* C1C[C@@H]2CC[C@H]1O2.F, barrier 89.6 ± 0.6 kcal/mol; reaction energy +0.6 ± 0.6 kcal/mol
* C[C@H]1CCC[C@@H](F)O1, barrier 93.0 ± 0.6 kcal/mol; reaction energy -9.3 ± 0.6 kcal/mol


**Cc1c(O)c(=O)on1Cl**
* C/C(=N\Cl)C(=O)C(=O)O, barrier 22.9 ± 2.1 kcal/mol; reaction energy -30.4 ± 0.6 kcal/mol
* CC1=NOC(=O)C1(O)Cl, barrier 28.6 ± 2.1 kcal/mol; reaction energy -25.2 ± 0.6 kcal/mol


**C#C[B-]1([NH+](C)SC#N)CC1=O**
* [C-]#[N+][B-]1([NH+]2CS2)CC(=O)C1=C, barrier 83.9 ± 0.8 kcal/mol; reaction energy -40.8 ± 0.8 kcal/mol


**O=C1CN=C(O)CN1**
* O=C1CNC(=O)CN1, barrier 35.6 ± 0.6 kcal/mol; reaction energy -8.9 ± 0.6 kcal/mol
* OC1=NCC(O)=NC1, barrier 43.2 ± 0.6 kcal/mol; reaction energy +7.3 ± 0.6 kcal/mol
* [O-]C1=CN=C(O)C[NH2+]1, barrier 81.4 ± 0.6 kcal/mol; reaction energy +42.4 ± 0.6 kcal/mol
* CNC(=O)CN=C=O, barrier 87.8 ± 0.6 kcal/mol; reaction energy +0.1 ± 0.6 kcal/mol
* O.O=C1CN=C=CN1, barrier 88.5 ± 0.6 kcal/mol; reaction energy +82.7 ± 0.6 kcal/mol
* N=C/C(O)=N\CC=O, barrier 89.7 ± 0.6 kcal/mol; reaction energy +36.1 ± 0.6 kcal/mol
* OC1=NCC(O)=[NH+][CH-]1, barrier 93.8 ± 0.6 kcal/mol; reaction energy +47.8 ± 0.6 kcal/mol
* C/N=C(/O)CN=C=O, barrier 104.0 ± 0.6 kcal/mol; reaction energy +16.6 ± 0.6 kcal/mol